Isomers by computed energy, kcal/mol (electronic energies, gas phase; best shapes found; ±0.6 kcal/mol)

isomer,energy
C/C=C\C=C(\C)C(F)F,0.0
C=C(/C=C/CC)C(F)F,2.2
CCC1C=C(C(F)F)C1,11.8